Easiest computed reactions found for C#CCC1CS1, by partner (gas phase, electronic energies; relative to separate molecules; closed-shell steps only; machine-learned potential, ±0.6 kcal/mol)

| partner | products | barrier (kcal/mol) | reaction energy (kcal/mol) |
|---|---|---|---|
| nitrone | CN1CC(CC2CS2)=CO1 | 15.5 | -45.6 |
| 2-methoxybutadiene | COC1=CCC=C(CC2CS2)C1 | 27.1 | -59.6 |
| hydrogen cyanide | N=CC=C=CC1CS1 | 33.7 | -13.1 |
| hydrogen bromide | C=C(Br)CC1CS1 | 33.9 | -32.7 |
| cyclopentadiene | C=C(CC1CS1)C1C=CC=C1 | 35.4 | -36.7 |
| imidazole | C(=C[C@H]1CNC=N1)=C[C@H]1CS1 | 41.2 | -5.2 |
| hydrazine | C#CCC(CS)NN | 46.1 | -18.1 |
| methanol | C=C(CC1CS1)OC | 46.7 | -35.6 |
| water | C=C(O)CC1CS1 | 53.5 | -30.7 |